Loss of carbon monoxide, calculated (gas phase, no zero-point energy; products apart; closed-shell steps only; from a machine-learned potential)

(reaction energy; kJ/mol)
O=C1C=C[SiH]1F → F[SiH]1C=C1.[C-]#[O+]: 87 ± 2
C#CC(S)(C=C)C=O → C=C=C(S)C=C.[C-]#[O+]: -32 ± 2
O=C1SC(Br)=CCC1(O)O → O=C(O)C/C=C(\S)Br.[C-]#[O+]: 12 ± 3
C=C(S)COC=O → C=C(S)CO.[C-]#[O+]: 46 ± 2
N[C@@H]1[C@H](Br)[C@@H]1[C@@H](Cl)C=O → N[C@@H]1[C@H](Br)[C@@H]1CCl.[C-]#[O+]: -1 ± 3
C=C(O)CCC(=O)Br → C=C(O)CCBr.[C-]#[O+]: 46 ± 2
C[Si](C)(C)c1cc(C=O)[nH]n1 → C[Si](C)(C)c1cc[nH]n1.[C-]#[O+]: 20 ± 3
O=Cc1ccn[nH]1 → [C-]#[O+].c1cn[nH]c1: 19 ± 2
Cc1cc(C=O)[nH]n1 → Cc1cc[nH]n1.[C-]#[O+]: 18 ± 2
COC(=O)c1cc(CO)[nH]n1 → COc1cc(CO)[nH]n1.[C-]#[O+]: 92 ± 3
COC(=O)c1cc[nH]n1 → COc1cc[nH]n1.[C-]#[O+]: 92 ± 3
C[Si](C)(C)c1cc(CC(=O)O)[nH]n1 → C[Si](C)(C)c1cc(CO)[nH]n1.[C-]#[O+]: 118 ± 4